Easiest calculated reactions found for CC(=O)OC1=CC1, by partner (gas phase, electronic energies; reactants and products apart; from a machine-learned potential, ±0.6 kcal/mol)

| partner | products | barrier (kcal/mol) | reaction energy (kcal/mol) |
|---|---|---|---|
| phosphaethene | CPC1C=C1OC(C)=O | 12 | -29 |
| phosphine | CC(=O)OC1(P)CC1 | 37 | -54 |
| acetic acid | CC(=O)OC1(OC(C)=O)CC1 | 19 | -43 |
| hydroxyborane | CC(OBO)OC1=CC1 | 19 | -41 |
| dimethylborane | CB(C)[C@H]1C[C@@H]1OC(C)=O | -3 | -67 |
| nitrone | C=C(C=O)OC(C)=O.C=NC | 27 | -77 |
| water | CC(=O)O.OC1=CC1 | 39 | -3 |
| hydrazine | CC(O)(NN)OC1=CC1 | 32 | -6 |
| hydrazoic acid | CC(=O)OC1(N=[N+]=[N-])CC1 | 17 | -49 |
| hydrogen sulfide | CC(O)(S)OC1=CC1 | 41 | 2 |